Calculated barriers (electronic energies, gas phase; closed-shell steps only)

ClC1=NNCCO1
→ C=C.N=NC(=O)Cl: activation energy 219 ± 2 kJ/mol  (retro-[4+2] cycloaddition)
→ [O-]/C(Cl)=N\[NH+]1CC1: activation energy 233 ± 9 kJ/mol  ([1,4] shift of a group)
→ C/C=[NH+]\N=C(/[O-])Cl: activation energy 249 ± 3 kJ/mol
→ Cl/N=C1/NCCO1: activation energy 340 ± 9 kJ/mol
→ C=COC(Cl)N=N: activation energy 385 ± 2 kJ/mol
→ C=N/N=C(/Cl)OC: activation energy 422 ± 2 kJ/mol